Calculated relative energies of isomers, kJ/mol (gas phase, electronic energies; best shapes found; ±2 kJ/mol)

| isomer | energy |
|---|---|
| CCC(=C=S)C(=N)C=C=S | 0 |
| CCC(=C=S)C(=N)C1=CS1 | 118 |
| C/C=C(\C=S)C(=N)C1=CS1 | 125 |
| CC1C(=S)/C1=C(/N)C1=CS1 | 200 |

| isomer | energy |
|---|---|
| C[C@H](O)C[C@](C)([OH2+])C(C)(C)C | 0 |
| CC(C)(C)C(C)([OH2+])C(C)(C)O | 45 |
| CC(C)(C)C(C)(O)C(C)(C)[OH2+] | 51 |

| isomer | energy |
|---|---|
| C[SiH2]OC1(CF)CC1 | 0 |
| C=C(CCF)OC[SiH3] | 147 |
| C/C=C(\CF)OC[SiH3] | 162 |
| CC/C(=C\F)OC[SiH3] | 167 |
| C=CC(CF)OC[SiH3] | 180 |
| FCC1(OC[SiH3])CC1 | 198 |

| isomer | energy |
|---|---|
| C/C=C(/C=C/C)CCl | 0 |
| C=C/C=C(\CC)CCl | 6 |
| C=C/C=C(/CC)CCl | 8 |
| C[C@H]1C=C(CCl)[C@@H]1C | 39 |